Lowest calculated barriers found (gas phase, electronic energies; products apart; closed-shell steps only; from a machine-learned potential, ±3 kJ/mol)

{"reactant": "CC[C@H]1[C@](C)(F)[C@@]1(C)CC", "reactions_kj_mol": [{"product": "C=C(CC)C(C)(F)CCC", "barrier": 282, "reaction_energy": -34}, {"product": "CCC1=C(C)C1(C)CC.F", "barrier": 314, "reaction_energy": 134, "type": "loss of hydrogen fluoride"}]}